Calculated start, saddle point and product (gas phase, no zero-point energy; from a machine-learned potential, ±0.07 eV)

ClCc1cccnc1C1CCC1 → C=CCCc1ncccc1CCl

24
reactant, positions in Å
C -0.096 -2.000 1.875
C 1.258 -1.948 2.169
C 2.046 -1.068 1.441
N 1.570 -0.280 0.476
C 0.265 -0.332 0.185
C -0.613 -1.189 0.870
C -0.202 0.620 -0.872
C -0.138 2.136 -0.539
C 0.276 2.391 -2.004
C 0.713 0.913 -2.085
C -2.074 -1.242 0.565
Cl -2.929 0.220 1.171
H -0.754 -2.664 2.420
H 1.691 -2.566 2.942
H 3.107 -0.989 1.636
H -1.206 0.373 -1.211
H 0.691 2.325 0.142
H -1.046 2.598 -0.161
H 1.027 3.154 -2.191
H -0.593 2.585 -2.631
H 1.754 0.791 -1.796
H 0.514 0.364 -3.002
H -2.279 -1.289 -0.500
H -2.541 -2.090 1.056

24
transition state, 3.01 eV above the reactant
C -0.055 -2.747 1.072
C 1.301 -3.040 0.986
C 2.151 -2.046 0.512
N 1.750 -0.825 0.174
C 0.440 -0.521 0.302
C -0.507 -1.486 0.721
C 0.046 0.831 0.004
C -0.669 3.541 -1.458
C 0.089 2.367 -1.625
C 0.988 1.883 -0.504
C -1.965 -1.178 0.758
Cl -2.427 -0.237 2.223
H -0.760 -3.495 1.411
H 1.688 -4.009 1.260
H 3.211 -2.241 0.404
H -0.862 1.204 0.463
H -0.710 4.026 -0.492
H -1.373 3.865 -2.212
H 0.441 2.133 -2.628
H -0.660 1.363 -1.456
H 1.246 2.660 0.216
H 1.903 1.426 -0.872
H -2.270 -0.575 -0.093
H -2.555 -2.088 0.790

24
product, -0.10 eV relative to the reactant
C -0.044 -2.671 1.338
C 1.336 -2.820 1.370
C 2.107 -1.849 0.752
N 1.593 -0.783 0.130
C 0.269 -0.639 0.099
C -0.597 -1.573 0.697
C -0.284 0.566 -0.619
C 0.011 4.025 -1.169
C 0.136 2.792 -1.656
C 0.751 1.646 -0.917
C -2.079 -1.402 0.656
Cl -2.647 -0.273 1.937
H -0.689 -3.402 1.809
H 1.802 -3.663 1.859
H 3.187 -1.920 0.752
H -1.092 0.997 -0.025
H 0.369 4.274 -0.179
H -0.447 4.816 -1.745
H -0.240 2.579 -2.653
H -0.742 0.233 -1.558
H 1.190 1.995 0.018
H 1.563 1.211 -1.500
H -2.425 -0.984 -0.283
H -2.587 -2.343 0.841

Bond lengths, start to saddle to product (Å; atoms in order): C7-C8 1.55, 3.16, 3.51; C9-H20 1.09, 1.26, 2.71; C7-H20 2.67, 1.71, 1.10